Calculated relative energies of isomers, kJ/mol (gas phase, electronic energies; best shapes found; from a machine-learned potential, ±3 kJ/mol)

c1cnc(C2CCC2)nc1  0
C1=CNC(=C2CCC2)N=C1  105
C1=NC2=CCCCC1C=N2  143

FCc1ccnc(C(F)F)n1  0
F/C=C1\C=CN=C(C(F)F)N1  83
F/C=C1/N=CC(F)C(CF)=N1  152
FC[C-]1C=CN(C(F)F)C#[N+]1  204
FCC1=C=CNC(C(F)F)=N1  252